Isomers, calculated energies in kcal/mol (gas phase, electronic energies; best shapes found; ±0.5 kcal/mol)

CC1=CC(C)(C)BNC1=N  0
C/C(C#N)=C/C(C)(C)BN  11
CC1=CC(C)(C)BN=C1N  14
CC1(C)BN2C(=N)C2(C)C1  51

---

S=C=CC1CCCC1  0
C#CSC1CCCC1  15
[C]1S[C@@H]2CCC[C@H]1C2  19
[C]1C[C@@H]2CCC[C@H]2S1  30

---

CNP(C)C(O)OC(C)=O  0
CC(=O)CNP(C)C(O)O  7
CP1NC[C@@](C)(O)O[C@@H]1O  8
C/P(=C\[O-])=[NH+]/CC(C)(O)O  10

---

CCC(N)=S  0
CCC(=N)S  11
CC1(N)CS1  14
C/C=C(\N)S  16
C=C(N)SC  18
NC1(S)CC1  26
C/C=C(/[NH3+])[S-]  36

---

C/C=C1\CC(=N)N=C1O  0
C/C=C1/CC(=N)N=C1O  2
C=C1NN1C(O)=C=CC  103

---

C/N=C(/F)C(=O)O  0
CC(=O)/C(F)=N/O  37
CN1OC(=O)C1F  46
C[N+](O)=C=C([O-])F  64
CN(O)C(F)=C=O  75
C=[N+](O)/C(F)=C/[O-]  86